Isomers by computed energy, kcal/mol (gas phase, electronic energies; best shapes found)

O=C(Cl)/N=C1/C=CNCC1 < ClC1=N[C@@H]2C=CNC[C@@H]2O1 < O=C1CNC=CC1/N=C/Cl < ClC1=NC2C=C[NH2+]C[C-]2O1
0, 14 ± 1, 25 ± 1, 89 ± 1

---

COC[C@@H]1OC(C)=N[C@H]1C < COC/C=C/CNC(C)=O < C=CC(COC)OC(C)=N < C=CC(COC)OC(=C)N
0, 5 ± 1, 20 ± 1, 33 ± 1

---

[NH+]#CCCCO < [NH2+]=CC1CCO1 < N#CCCC[OH2+]
0, 4 ± 1, 6 ± 1

---

C=C(F)C(C)(C)Cl < C[C@@]1(Cl)CC[C@H]1F < C[C@@]1(CCl)C[C@H]1F
0, 2 ± 1, 11 ± 1

---

B=NCCCC < BNCCC=C < BN1CCC1C < BN1CC1CC < [BH3-][N+]1=CCC1C
0, 1 ± 1, 7 ± 1, 18 ± 1, 34 ± 1

---

CS/C=N/C=C\N < CS/C=N\C=C\N < CS[C@@H]1N=C[C@@H]1N < CN[C@H]1C=N[C@H]1S < C[N+]1=C[C@H](N)[C@@H]1[S-] < CS[C@@H]1N[C@@H]2N[C@@H]21
0, 4 ± 1, 18 ± 1, 25 ± 1, 34 ± 1, 38 ± 1

---

C=C1CC2=C1N=C(C)N2C < C=C1CC2C1=NC(=C)N2C < C=C1C[C@@H]2[C@H]1[N-]C(=C)[N+]2=C
0, 13 ± 1, 46 ± 2

---

CC1(N)C=C/C(=C/Cl)CO1 < C=C(/C=C\C(C)=O)C(N)Cl < C[C@@]12C=C[C@@](CCl)(CO1)N2 < CC(=N)/C=C\C(=C\Cl)CO < C[C@@]12N[C@@H]1C=C(CCl)CO2 ≈ C=C(N)/C=C\C(=C\Cl)CO
0, 2 ± 1, 5 ± 1, 13 ± 1, 16 ± 1, 16 ± 1

---

O=C1CCC(P)O1 < O=C(O)CCC=P < O=C(O)C/C=C/P < OC(O)=C/C=C/P
0, 5 ± 1, 6 ± 1, 26 ± 1

---

BOC(C)(N)CCO < C[BH2-]OC(=[NH2+])CCO < C[BH2-]O/C([NH3+])=C\CO
0, 7 ± 1, 46 ± 1